Loss of formaldehyde, calculated (electronic energies, gas phase; products apart, ions in contact; closed-shell steps only; ±0.7 kcal/mol)

barrier, reaction energy in kcal/mol
C=C(CO)C1=C(CF)NC1=N | C=CC1=C(CF)NC1=N.C=O | 95.3 | +21.6
COC/[O+]=C(/C)[SiH3] | C=O.C=[O+]C(C)[SiH3] | 29.8 | +18.2
CN(CO)C(=O)C(Cl)OCN | C/N=C(\O)C(Cl)OCN.C=O | 54.4 | +36.5
CC(CO)(CO)N=O | C/C(CO)=N\O.C=O | 35.3 | +4.2